Retro-[4+2] cycloaddition: 12 computed examples (gas phase, no zero-point energy; products apart; closed-shell steps only; machine-learned potential)

(reaction energy, barrier; kcal/mol)
- CC1=C(S)CCON1C → C=C(S)/C(C)=N/C.C=O: -4.6 ± 0.6, 24.1 ± 0.6
- ClCC1CC=C=NC1 → C=CC#N.C=CCCl: -14.8 ± 0.6, 24.6 ± 0.6
- C[C@H]1C[C@H]2C=C2N1 → C=CC.N=C1C=C1: +12.8 ± 0.5, 36.7 ± 0.5
- ClC1=C2SN2CSC1 → C=C(Cl)C1=NS1.C=S: +29.4 ± 0.6, 37.4 ± 0.6
- CN1C=CNC(Cl)N1C → C/N=C/C=N.C/N=C/Cl: +6.1 ± 0.7, 37.9 ± 0.7
- O=C=NC1=NN2CSC1C2 → C=S.O=C=NC1=CCN=N1: +30.0 ± 0.7, 38.8 ± 0.8
- ClCC1CC=C=NC1 → C#CN=C.C=CCCl: +28.3 ± 0.6, 51.0 ± 0.6
- CCOC1COCN=C1N → C=N/C(N)=C/OCC.C=O: +41.2 ± 0.7, 51.9 ± 0.7
- CC1=NC(OC=N)CNC1 → C=C(C)/N=C/OC=N.C=N: +35.8 ± 0.7, 62.6 ± 0.7
- CC(C)[C@H]1CCN=N[C@@H]1CO → C=CC(C)C.C=N/N=C/CO: +31.7 ± 0.8, 72.5 ± 2.1
- C=C1CC(=N)C=C(N)O1 → C=C=C.N=C=CC(N)=O: +41.7 ± 0.7, 73.2 ± 0.7
- FC1=C2C[C@H]2CC[C@@]1(F)Cl → C=C.F/C(Cl)=C(/F)C1=CC1: +57.0 ± 0.7, 77.3 ± 0.7